Isomers by computed energy, kJ/mol (gas phase, no zero-point energy; best shapes found; ±3 kJ/mol)

CC(C)C1C=NCN1C  0
C=N/C=C(/NC)C(C)C  45
C=NC/C(=N/C)C(C)C  61
C=NC1(C(C)C)CN1C  110

CN/C(=C/N)C(=O)F  0
CN/C(C=N)=C(/O)F  72
CNC([C]N)C(=O)F  156
C/N=C1\[C@H](N)[C@]1(O)F  218

CC1(Cl)CC=CC=CC1  0
CC1(Cl)C=CC=CCC1  2
ClCC1CC=CC=CC1  18
C=CC/C=C\CC(=C)Cl  109

CC1=N[C@H]2[C@H](N1)[C@@H](F)O[C@@H]2C  0
C=C=N[C@H]1[C@H](N)[C@@H](F)O[C@@H]1C  67
C=C/N=C/[C@@H](C)O[C@H](F)C=N  110
C=C=N[C@H](C=C)[C@H](N)[C@H](O)F  115
C=C/N=C/[C@H](N)[C@@H](F)OC=C  121
C#CN[C@H]1[C@H](N)[C@@H](F)O[C@@H]1C  131

C=C(C)C(=O)SCCC  0
C=C(C)C(=S)OCCC  46
C=C1CC1(S)OCCC  211

C[C@]12CCC[C@H]1[C@H]2Cl  0
C=C[C@H](C)[C@H](Cl)C=C  43
C=C[C@@]1(C)[C@@H](C)[C@H]1Cl  63
C=C=C(C)C(Cl)CC  69
C=C=C(C)C(C)CCl  75

C/C=C(\C)C1=NCCC1  0
C/C=C1\CCNC12CC2  93
C=C/C(C)=C(/CC)N=C  104
C=CC(=N\C)/C(C)=C/C  105
C=NC1(/C(C)=C/C)CC1  142

C/C=N\C(=O)C(C)Br  0
CC(Br)C1=NCCO1  1
C=C/N=C(\O)C(C)Br  36

C/C(O)=C(/C)N(C)C=O  0
C/N=C/OC(C)C(C)=O  25
C/N=C/O/C(C)=C(\C)O  82

C/N=C/CC(C)(C)C  0
C=NC(C)C(C)(C)C  8
C=NCCC(C)(C)C  19
C/N=C(/C)C(C)(C)C  22
CN1CC1C(C)(C)C  67